Loss of formaldehyde, calculated (gas phase, electronic energies; products apart; closed-shell steps only; from a machine-learned potential)

(barrier, reaction energy; kJ/mol)
CON(/C=C(/C)Br)C(C)=O | C=O.CC(=O)/N=C/C(C)Br | 141 ± 3 | -91 ± 3
C=C(N)N(C)CO | C/N=C(\C)N.C=O | 146 ± 2 | 44 ± 2
C=C1SC=NC1(CC)CO | C=O.CCc1ncsc1C | 147 ± 3 | 19 ± 3
OCCCCOCO | C=O.OCCCCO | 200 ± 1 | 64 ± 1
CC(CP)OCO | C=O.CC(O)CP | 202 ± 2 | 72 ± 2
COC(C#CCO)OC | C=O.COC=C=CCO | 207 ± 2 | 50 ± 2
C=NC(C)OC/N=C(\C)Cl | C/C=N/C/N=C(/C)Cl.C=O | 213 ± 3 | 31 ± 3
CC#CC(Cl)(OC)C(=O)S | C=O.CC#C/C(Cl)=C(\O)S | 267 ± 3 | 85 ± 3
C=C1SC=NC1(CC)CO | C=C1SC=NC1CC.C=O | 388 ± 3 | 98 ± 3
CC[C@](C)(O)[C@H](CN)CO | C=O.CCC(C)(O)CCN | 392 ± 3 | 73 ± 3
CN(CN)C(=N)CO | C=O.CN(C=N)CN | 395 ± 2 | 83 ± 2
CC(C)NCCO | C=O.CNC(C)C | 415 ± 2 | 92 ± 2